Hydrogen transfer between molecules: 4 computed examples (gas phase, electronic energies; relative to separate molecules; products in contact)

barrier, reaction energy in eV
N=C(N)CN.N=C/C=C(/S)Cl → N=C/C=C(/[S-])Cl.NCC(N)=[NH2+]: -0.21 ± 0.03, -0.57 ± 0.03
CC[N+](=N\O)/C(N=O)=N\S[O-].FC1=C(S)C1 → CC[N+](=N\O)/C(N=O)=[NH+]\S[O-].FC1=C([S-])C1: 0.95 ± 0.10, 0.65 ± 0.10
C=C1CC=CP1.O=N[C@]12C[C@H]1S2 → C=C1CC=C[P-]1.O=[NH+][C@]12C[C@H]1S2: 0.82 ± 0.09, 0.31 ± 0.09
C/C(=C\O)NO.NC(=C=S)CCl → C/C(C=O)=[NH+]/O.N/C(=C/[S-])CCl: 0.98 ± 0.09, -0.74 ± 0.04